Computed reactions and their energies (electronic energies, gas phase; products apart; closed-shell steps only; ±0.6 kcal/mol)

reactant: CSC(Cl)[N:3](CCl)[CH2:2][CH3:1]
product: CSC(Cl)[NH:3]CCl.[CH2:1]=[CH2:2]
bonds: broken C1–H4, C2–N3; formed N3–H4
reaction energy: +23.5 kcal/mol